Loss of propene, calculated (gas phase, no zero-point energy; products apart; closed-shell steps only)

reaction energy in eV
C=CCC(C)CC | C=CC.C=CCC | 1.03 ± 0.01
C=CCC(C)CC | C/C=C\C.C=CC | 0.97 ± 0.01
C=C(C)C(C)CC | C=CC.C=CCC | 1.17 ± 0.01
B/C=C(\C)C(C)CCC | BC/C(C)=C/C.C=CC | 1.20 ± 0.03
BC(=C=O)CCC | BC#CO.C=CC | 2.57 ± 0.02
CCCC#CC(=O)CCC | C=CC.CCCC=C=C=O | 1.36 ± 0.02